Isomers by computed energy, kJ/mol (electronic energies, gas phase; best shapes found; from a machine-learned potential)

C[C@@H]1C[C@@H](F)[C@@H](O)[C@@H]1N  0
C[C@@H]1C[C@@H](F)[C@H](N)[C@H]1O  0
C[C@H]1[C@@H](N)[C@H](O)C[C@@H]1F  6 ± 3
C/C=C(\N)[C@H](O)[C@@H](C)F  34 ± 3
C[C@@H](CN)C[C@@H](F)C=O  49 ± 3

CCC(=N)C(=O)CC  0
C/C=C(\O)C(=N)CC  13 ± 2
C=C/C(O)=C(/N)CC  51 ± 2

C[C@@]1(F)CC[C@H](N)[C@@H]1F  0
CC[C@@](C)(F)[C@@H](F)C=N  45 ± 3
CC(F)(CF)CCC=N  50 ± 3

CC/C(C=N)=C(\F)CO  0
CCC(/C=N/O)=C(/C)F  82 ± 3
C=C(F)/C(=C\NO)CC  142 ± 3

C=CC1=C([S-])[N+](C)=CC1=C  0
C#C[C@H]1[C@H](C=C)C(=S)N1C  108 ± 9
C=C[C@@]12C(=C)[C@@H]1N(C)C2=S  152 ± 9
C=CC12C=C1CS/C2=N\C  168 ± 9

CCC1=C(Cl)N=CNC1  0
CCC1=CNCN=C1Cl  8 ± 3
CCC1=C(Cl)NCN=C1  17 ± 3
C=N/C(Cl)=C(\C=N)CC  73 ± 3
CC[C@@]12C=NCN1[C@H]2Cl  85 ± 3

CC1C=C(F)SN(CO)S1  0
C/C=C/C(F)(CO)SN=S  75 ± 9
CC1SN=S2C1C2(F)CO  129 ± 9

N/C=C\CCOC(=O)F  0
N=CC1(F)OCCCO1  61 ± 3
NC1=C(F)OCCC1O  69 ± 3
N[C@@H]1[C@@H]2CCO[C@@]1(F)O2  84 ± 3
N/C=C(/F)OCCC=O  125 ± 3
N=CC(CCO)O[C]F  269 ± 3

CC(=C=CO)C(=O)O  0
CC(=O)C(O)=C=CO  52 ± 1
CC(=O)/C([C]O)=C/O  146 ± 1
C[C@@]12O[C@]1(O)/C2=C\O  312 ± 1

CC1CC=C(Cl)C(=N)N1  0
CC1=NC(N)=C(Cl)CC1  2 ± 3
CC1CC=C(Cl)C(N)=N1  3 ± 3
CC1CC=NC(N)=C1Cl  19 ± 3
CC1=N[C@@]2(N)[C@H](Cl)[C@H]2C1  80 ± 3
CC(C/C=C/Cl)N=C=N  96 ± 3
C=C/C(Cl)=C(N)\N=C\C  98 ± 3
C=C/C(Cl)=C(N)\N=C/C  99 ± 3
C[C@@H]1[C@@H]2CC(Cl)=C(N)N12  106 ± 3